[1,3] hydrogen shift, calculated (electronic energies, gas phase; closed-shell steps only)

barrier, reaction energy in kcal/mol
CCP(C)COC(C)=O | C=C(O)OCP(C)CC | 74.6 ± 0.6 | 27.5 ± 0.6
CCN(N)C(C)(O)C(N)=O | CCN(N)C(C)(O)C(=N)O | 53.8 ± 0.7 | 18.5 ± 0.7
CC1=NCC=C(N)CO1 | C=C1NCC=C(N)CO1 | 64.5 ± 0.6 | 8.8 ± 0.6
CCC(C)/C(C)=C/O | CC[C@H](C)[C@H](C)C=O | 66.8 ± 0.3 | -6.3 ± 0.3
O=C(P)C1=CCCC1 | OC(=P)C1=CCCC1 | 45.0 ± 0.6 | 4.4 ± 0.6
CNCC(N)NB(S)S | CNCC([NH3+])N=[B-](S)S | 46.5 ± 0.6 | 33.5 ± 0.7
CCC(C(C)=O)C(C)=O | C=C(O)C(CC)C(C)=O | 71.0 ± 0.4 | 11.7 ± 0.4
CC(BN)N=O | C/C(BN)=N/O | 49.5 ± 0.4 | -16.7 ± 0.4
CC[C@](C)(N)[C@@H](N)CO | CCC(C)([NH3+])[C-](N)CO | 68.8 ± 0.6 | 62.0 ± 0.7
C=C(O)C(C)(/C=C/N)CC | C=C(O)C(C)(/[C-]=C/[NH3+])CC | 73.2 ± 0.7 | 67.9 ± 0.7
CCOSC(C)=S | C=C(S)SOCC | 59.2 ± 0.5 | 11.0 ± 0.5
C=C(O)C(C)(Cl)C=S | CC(=O)C(C)(Cl)C=S | 61.0 ± 0.6 | -11.0 ± 0.6
C=C(CCCC)N[SiH2]C(O)F | CCCC/C(C)=N\[SiH2]C(O)F | 67.4 ± 0.8 | -1.0 ± 0.8
CC(=S)C1CN1 | C/C(S)=C1/CN1 | 67.2 ± 0.5 | 15.6 ± 0.4
C=C1COCC(C)P1 | CC1=PC(C)COC1 | 76.5 ± 2.1 | -2.9 ± 0.6